Computed barriers and reaction energies (gas phase, no zero-point energy; reactants and products apart; ±0.6 kcal/mol)

reactant: C=C=C[C:1]#C[SH:2].NC(O)C[C:4]#[N:3]
product: C=C=C[C:1](=C=[S:2])[C:4](CC(N)O)=[NH:3]
bonds: broken S2–H5; formed C1–C4, H5–N3
barrier: 23.3 kcal/mol
reaction energy: -22.7 kcal/mol

reactant: NC(O)[CH2:4]C#[N:3].SC#CC=[C:2]=[CH2:1]
product: NC(O)[CH:4]=C=[N:3]/[C:2](=C/C#CS)[CH3:1]
bonds: broken C4–H5; formed C1–H5, C2–N3
barrier: 45.6 kcal/mol
reaction energy: -11.2 kcal/mol


reactant: ClC1=[C:1]2C[C:2]12Br.F[C@H]1C[C@H:3](Br)O1
product: F[C@H]1C[C@@:3](Br)([C@@H:1]2C[C:2](Br)=C2Cl)O1
bonds: broken C1–C2, C3–H4; formed C1–C3, C1–H4
barrier: 12.9 kcal/mol
reaction energy: -77.8 kcal/mol


reactant: C[C:1](C)([OH:2])[C:3](C)(C)C#[N:4]
product: C[C:1](C)=[O:2].C[C:3](C)=C=[NH:4]
bonds: broken C1–C3, O2–H5; formed N4–H5
barrier: 51.3 kcal/mol
reaction energy: 37.4 kcal/mol

reactant: C[C:2](O)([CH3:1])[C:3](C)(C)C#[N:4]
product: C[C:2](O)=[CH2:1].C[C:3](C)=C=[NH:4]
bonds: broken C1–H5, C2–C3; formed N4–H5
barrier: 68.8 kcal/mol
reaction energy: 48.4 kcal/mol

reactant: CC(C)(C#N)[C:1](C)([CH3:2])[OH:3]
product: CC(C)(C#N)[C:1](C)=[CH2:2].[OH2:3]
bonds: broken C1–O3, C2–H4; formed O3–H4
barrier: 70.4 kcal/mol
reaction energy: 16.8 kcal/mol

reactant: C[C:1](C)([OH:2])[C:3](C)(C)C#N
product: C[C:1](C)=[O:2].C[CH:3](C)C#N
bonds: broken C1–C3, O2–H4; formed C3–H4
barrier: 85.0 kcal/mol
reaction energy: 10.6 kcal/mol

reactant: CC(C)(C#N)[C:1](C)([CH3:2])[OH:3]
product: CC(C)(C#N)[C:1](C)=[O:3].[CH4:2]
bonds: broken C1–C2, O3–H4; formed C2–H4
barrier: 86.7 kcal/mol
reaction energy: 9.6 kcal/mol